Computed reactions and their energies (gas phase, electronic energies; from a machine-learned potential, ±1.3 kJ/mol)

**C=C(C)O[C@]12C[C@H]1O2**
→ C=CC(=O)OC(=C)C: reaction energy -318 kJ/mol
→ C=C(C)OC(=C)C=O: reaction energy -242 kJ/mol